Isomers, calculated energies in kJ/mol (gas phase, electronic energies; best shapes found; from a machine-learned potential)

| isomer | energy |
|---|---|
| O=C1O/C(=N/CF)NC1O | 0 |
| O=C1ON=C(CF)NC1O | 147 ± 3 |
| N/C(CF)=N\OC(=O)C=O | 170 ± 3 |
| O=C1ON/C(=C/F)NC1O | 222 ± 3 |
| OC1=C(O)ON=C(CF)N1 | 252 ± 3 |
| O[C@]12ON=C(CF)N[C@H]1O2 | 255 ± 3 |
| O=CC(O)/N=C(/CF)N=O | 354 ± 9 |

| isomer | energy |
|---|---|
| C=CC[O-] | 0 |
| [CH2-]CC=O | 54 ± 1 |
| [CH-]=CCO | 71 ± 1 |
| [CH2-]/C=C/O | 75 ± 8 |
| C=[C-]CO | 81 ± 1 |